Calculated reactions, lowest barriers found (gas phase, electronic energies; products apart; ±0.6 kcal/mol)

{"reactant": "C#COC(Br)CN", "reactions_kcal_mol": [{"product": "C=C=O.N/C=C/Br", "barrier": 37, "reaction_energy": -19, "type": "loss of ketene"}, {"product": "C#COCBr.C=N", "barrier": 108, "reaction_energy": 27}]}

{"reactant": "C/C=C(/C)CSC=O", "reactions_kcal_mol": [{"product": "C=C(C)CC.O=C=S", "barrier": 43, "reaction_energy": -10}, {"product": "C=C1CS[C@H](O)[C@H]1C", "barrier": 46, "reaction_energy": -2}, {"product": "C=C(C)C(C)SC=O", "barrier": 53, "reaction_energy": 0, "type": "[1,3] shift of a group"}, {"product": "C=CC1(C)CSCO1", "barrier": 54, "reaction_energy": 8}, {"product": "C=CC(=C)C.O=CS", "barrier": 58, "reaction_energy": 23}]}

{"reactant": "CC([C@H](N)O)[C@H](N)O", "reactions_kcal_mol": [{"product": "C[C@H](C=O)[C@H](N)O.N", "barrier": 42, "reaction_energy": 13, "type": "loss of ammonia"}, {"product": "C[C@@H](C=N)[C@H](N)O.O", "barrier": 60, "reaction_energy": 14, "type": "loss of water"}, {"product": "C/C(=C/N)C(N)O.O", "barrier": 61, "reaction_energy": 18, "type": "loss of water"}, {"product": "C/C(=C\\N)C(N)O.O", "barrier": 62, "reaction_energy": 18, "type": "loss of water"}, {"product": "C[C@H](C=N)[C@H](N)O.O", "barrier": 62, "reaction_energy": 14, "type": "loss of water"}, {"product": "C[C@@H]1[C@@H](O)N[C@H]1N.O", "barrier": 64, "reaction_energy": 22, "type": "loss of water"}, {"product": "C/C(=C\\O)C(N)O.N", "barrier": 78, "reaction_energy": 23, "type": "loss of ammonia"}, {"product": "C[C@@H](C(N)=O)[C@H](N)O.[H][H]", "barrier": 81, "reaction_energy": 9, "type": "loss of hydrogen"}, {"product": "C/C(=C/O)C(N)O.N", "barrier": 84, "reaction_energy": 19, "type": "loss of ammonia"}, {"product": "CCC(N)O.NC=O", "barrier": 84, "reaction_energy": 5}]}